Computed reactions and their energies (gas phase, no zero-point energy; relative to separate molecules; from a machine-learned potential)

Reactions of B[C@H]1N[C@H]1Br
→ BrC1[BH2-]C=[NH+]1: ΔE -26 ± 2 kJ/mol
→ [BH2-]=C/[NH+]=C/Br: ΔE -3 ± 2 kJ/mol

* * *

Reactions of C#CC(=C)CC.C=CC1=CCN1
→ CCC1=C=CC(C2=CCN2)CC1: ΔE -69 ± 4 kJ/mol

* * *

Reactions of C[C@H]1C=CCN[C@@H]1N=O
→ C[C@H]1C=CC=[NH+][C@@H]1N[O-]: ΔE +71 ± 9 kJ/mol
→ CC1=C[C@H]2CN[C@@H]1NO2: ΔE -25 ± 3 kJ/mol
→ C/C=C\CC/N=C/N=O: ΔE +69 ± 3 kJ/mol